Easiest reactions found, calculated (gas phase, electronic energies; relative to separate molecules; products apart, ions in contact; closed-shell steps only; from a machine-learned potential)

product, barrier, reaction energy (kJ/mol)

Reactions of C=CC1(F)CCCO1
C=CC1=CCCO1.F	201 ± 2	65 ± 2  (loss of hydrogen fluoride)
C=C=C1CCCO1.F	243 ± 2	143 ± 2  (loss of hydrogen fluoride)
C=C[C@H]1OCC[C@H]1F	333 ± 3	44 ± 2
C=CCC(O)(F)C=C	365 ± 2	36 ± 2
C=C/C(F)=C/CCO	366 ± 2	64 ± 2
Reactions of [SiH3]NC1CO1
N=CCO[SiH3]	147 ± 2	-92 ± 1
OC/C=N/[SiH3]	148 ± 1	-53 ± 1
O=CCN[SiH3]	176 ± 1	-77 ± 1
OC[CH-][NH+]=[SiH2]	234 ± 2	86 ± 2
Reactions of C=C(C)NC1(NCCC)CO1
C=C(C)/N=C(\NCCC)OC	198 ± 3	-96 ± 3
CCCNC1(N=C(C)C)CO1	262 ± 3	-19 ± 3  ([1,3] hydrogen shift)
CCCN1C[C@H](C)N[C@@]12CO2	368 ± 3	-35 ± 3
Reactions of C/C=C/N([SiH3])C(N)S
CC/C=[N+](/[SiH3])C(N)[S-]	95 ± 2	61 ± 2  ([1,5] hydrogen shift)
C/C=C/N([SiH3])C=N.S	129 ± 2	34 ± 2  (loss of hydrogen sulfide)
C/C=C/N[SiH3].NC=S	158 ± 2	15 ± 2
CC/C=N\[SiH3].NC=S	163 ± 2	34 ± 2
CC/C=N\C=N.[SiH3]S	225 ± 2	48 ± 2
C/C=C/N[SiH3].N=CS	242 ± 2	62 ± 2
C[C@H]1CN([SiH3])[C@@H](N)S1	245 ± 9	-61 ± 2
C[C@H]1CN([SiH3])[C@H](N)S1	248 ± 2	-66 ± 2
Reactions of O=C1OCOC(CBr)O1
C=O.O=C=O.O=CCBr	165 ± 3	49 ± 3
O=COCOC(=O)CBr	317 ± 3	-15 ± 3
O=COC(CBr)OC=O	325 ± 3	-18 ± 3
CC1OC(=O)OC=[O+]1.[Br-]	347 ± 9	267 ± 9  (loss of bromide)
Reactions of CC(C)=NC(S)C1COC1
CC(C)=[NH+]C([S-])C1COC1	128 ± 3	77 ± 3  ([1,3] hydrogen shift)
CC(C)/N=C(\S)C1COC1	276 ± 9	-13 ± 3
C=CC(S)N=C(C)C.C=O	288 ± 9	45 ± 3  (retro-[2+2] cycloaddition)
C1COC1.CC(C)=NC=S	337 ± 3	76 ± 3
C1COC1.C=C(C)/N=C/S	339 ± 3	101 ± 3
Reactions of CC(F)C(O)=S.C[C@H]1C[C@@H](S)O1
C[C@H]1C[C@@H](SS[C@@H](O)[C@@H](C)F)O1	243 ± 4	-81 ± 4  (addition)
Reactions of C[C@]1(Cl)[C@H](C(N)N)CN[C@H]1F
C[C@@]1(Cl)C=NC[C@H]1C(N)N.F	179 ± 3	39 ± 3  (loss of hydrogen fluoride)
C[C@]1(Cl)[C@H](C=N)CN[C@H]1F.N	240 ± 3	55 ± 3  (loss of ammonia)
C=C1[C@H](F)NC[C@H]1C(N)N.Cl	254 ± 3	70 ± 3  (loss of hydrogen chloride)
CC1=C(C(N)N)CNC1F.Cl	326 ± 3	61 ± 3  (loss of hydrogen chloride)
C[C@]1(Cl)CCN[C@H]1F.N=CN	341 ± 3	36 ± 3
C[C@H](Cl)[C@@H](C/N=C\F)C(N)N	451 ± 3	37 ± 3
C=N[C@@H](F)[C@@](C)(Cl)CC(N)N	465 ± 3	53 ± 3